Easiest reactions found, calculated (electronic energies, gas phase; products apart; ±3 kJ/mol)

reaction, barrier, reaction energy (kJ/mol)
CP(O)N=C=C(N)N(N)O>>CP=O.N#CC(N)N(N)O,84,25
CP(O)N=C=C(N)N(N)O>>CP(O)N=C=C(N)N=N.O,119,-98
CP(O)N=C=C(N)N(N)O>>CP(O)O.N#C/C(N)=N\N,122,-247
CP(O)N=C=C(N)N(N)O>>C=PO.N#CC(N)N(N)O,178,45
CP(O)N=C=C(N)N(N)O>>CP(O)N=C=C(N)N=O.N,179,-24
CP(O)N=C=C(N)N(N)O>>CP(O)NC#CN.N=NO,193,60
CP(O)N=C=C(N)N(N)O>>CP(O)[N+]#CC(N)N(N)[O-],274,56